Calculated barriers (electronic energies, gas phase; relative to separate molecules; closed-shell steps only)

reactant: CNNC(O)(F)OC(=S)Cl
product: CNNC(=O)F.O=C(S)Cl
barrier: 0.19 ± 0.03 eV

reactant: CNNC(O)(F)OC(=S)Cl
product: CNNC(=O)OC(=S)Cl.F
barrier: 1.49 ± 0.03 eV

reactant: CNNC(O)(F)OC(=S)Cl
product: CN/N=C(\O)OC(=S)Cl.F
barrier: 1.76 ± 0.03 eV

reactant: C=C(BC)C(C)C(=O)CN
product: CBC1=C(C)C(CN)OC1
barrier: 2.49 ± 0.03 eV

reactant: C=C(BC)C(C)C(=O)CN
product: CB=C1CO[C@@H](CN)[C@H]1C
barrier: 3.40 ± 0.03 eV

reactant: C=C(BC)C(C)C(=O)CN
product: CB[C@@H]1CNCC(=O)[C@H]1C
barrier: 3.96 ± 0.03 eV

reactant: C/C(OCO)=C(\F)CP
product: C=O.CC(=O)C(F)CP
barrier: 1.55 ± 0.03 eV

reactant: C/C(OCO)=C(\F)CP
product: C/C(O)=C(\F)CP.C=O
barrier: 2.07 ± 0.03 eV

reactant: C/C(OCO)=C(\F)CP
product: CC(=C=CP)OCO.F
barrier: 3.23 ± 0.03 eV

reactant: C/C(OCO)=C(\F)CP
product: C/C(F)=C(/C)OCOP
barrier: 3.24 ± 0.03 eV

reactant: CC1(C#C[SiH3])NSP1
product: CC(=N)C#C[SiH3].P=S
barrier: 1.33 ± 0.09 eV

reactant: CC1(C#C[SiH3])NSP1
product: C/C(C#C[SiH3])=[NH+]\P[S-]
barrier: 1.81 ± 0.09 eV

reactant: CC1(C#C[SiH3])NSP1
product: CC1(C#C[SiH3])[NH2+]S[P-]1
barrier: 2.00 ± 0.02 eV

reactant: CCC(BN)C(C)C
product: CCCB(N)C(C)C
barrier: 3.21 ± 0.02 eV

reactant: CCC(BN)C(C)C
product: C.C/C=C(/BN)CC
barrier: 4.41 ± 0.02 eV

reactant: CCC(BN)C(C)C
product: C=CC.CCCBN
barrier: 4.43 ± 0.03 eV

reactant: CCC(BN)C(C)C
product: C=C.CC(C)CBN
barrier: 4.56 ± 0.03 eV

reactant: C#CN1C=C(/N=C(\C)N)C1
product: C#C/N=C/C(=C)/N=C(\C)N
barrier: 1.19 ± 0.03 eV

reactant: C#CN1C=C(/N=C(\C)N)C1
product: C#CN1CC(=NC(=C)N)C1
barrier: 1.72 ± 0.03 eV

reactant: C#CN1C=C(/N=C(\C)N)C1
product: C#CN(C)C=C=NC(=C)N
barrier: 2.95 ± 0.03 eV

reactant: C#CN1C=C(/N=C(\C)N)C1
product: C.C#CN1C=C(N=C=N)C1
barrier: 4.23 ± 0.03 eV

reactant: C=C(/C=C\N)C(C)=O
product: CC(=O)/C(C)=C/C=N
barrier: 1.29 ± 0.02 eV

reactant: C=C(/C=C\N)C(C)=O
product: C=C1C=CNC1(C)O
barrier: 1.76 ± 0.02 eV

reactant: C=C(/C=C\N)C(C)=O
product: CC(=O)/C(C)=C\C=N
barrier: 2.73 ± 0.02 eV

reactant: C=C=C=CSS.N/C=C\B1CC1
product: C=C(/C=C/SS)C(C=N)B1CC1
barrier: 1.66 ± 0.04 eV